Loss of acetylene, calculated barrier (electronic energies, gas phase; closed-shell steps only; from a machine-learned potential)

(barrier; kJ/mol)
BC(=C)CC=C | BC(=C)C.C#C | 279 ± 2
C=CC(C)(C=N)/C=C/CC | C#C.CCC/C=C(/C)C=N | 288 ± 3
C=CC/C(C)=C/CC | C#C.C=C(C)CCC | 297 ± 1
C=CC(C)(C=N)/C=C/CC | C#C.CC/C=C/C(C)=C\N | 300 ± 3
C=C[C@@H]1C=NC[C@@H](C)O1 | C#C.CC1CNC=CO1 | 310 ± 3
C=CNC(C)=S | C#C.CC(=N)S | 317 ± 2
C=CO[Si](C)(CC)C(=O)Br | C#C.CC[Si](C)(O)C(=O)Br | 347 ± 3
C=COC([SiH3])C(C)(C)N(C)S | C#C.CN(S)C(C)(C)C(O)[SiH3] | 359 ± 3
C#CCCCCC=N | C#C.C=CCCC=N | 477 ± 2